Computed reactant, transition state and product (electronic energies, gas phase; ±0.5 kcal/mol)

CO/C(=C\S)NO → CO/C(CS)=N\O ([1,3] hydrogen shift)

Start (Å)
C 1.30 -1.24 -0.22
O 0.92 0.13 -0.33
C -0.37 0.41 -0.05
C -1.04 1.35 -0.74
S -0.45 2.19 -2.15
N -0.97 -0.36 0.96
O -0.43 0.03 2.24
H 2.31 -1.30 -0.62
H 0.63 -1.87 -0.81
H 1.30 -1.57 0.81
H -2.03 1.64 -0.42
H 0.79 1.67 -2.11
H -1.96 -0.12 1.01
H -0.17 -0.81 2.63

Saddle point (Å), 46.8 kcal/mol above the start
C 1.58 -1.19 0.06
O 1.07 0.14 -0.14
C -0.22 0.33 0.01
C -1.01 1.38 -0.55
S -0.78 1.90 -2.22
N -1.09 -0.44 0.65
O -0.61 -1.03 1.87
H 2.53 -1.21 -0.47
H 0.89 -1.91 -0.37
H 1.72 -1.39 1.11
H -1.32 2.13 0.16
H 0.17 2.83 -2.03
H -1.93 0.41 0.19
H -1.17 -1.81 1.95

Product (Å), -13.9 kcal/mol from the start
C 1.67 -0.71 0.21
O 0.80 0.42 0.30
C -0.53 0.23 0.26
C -1.25 1.29 -0.50
S -0.84 1.27 -2.27
N -1.23 -0.68 0.82
O -0.46 -1.57 1.59
H 2.59 -0.34 -0.23
H 1.24 -1.47 -0.44
H 1.86 -1.13 1.19
H -1.03 2.27 -0.08
H 0.44 1.62 -2.12
H -2.32 1.11 -0.43
H -1.13 -2.16 1.93

Changing bonds at start, saddle and product (Å; atoms numbered as listed): N6–H13 1.01, 1.27, 2.44; C4–H13 2.46, 1.53, 1.09


C=CCC(=C)N(C)OCC → C=CC/C(C)=N/C.CC=O (loss of acetaldehyde)

Start (Å)
C -1.62 -1.99 0.78
C -0.35 -2.28 1.07
C 0.88 -1.89 0.28
C 0.67 -0.89 -0.83
C 0.09 -1.23 -1.99
N 1.27 0.36 -0.60
C 1.09 1.39 -1.60
O 1.03 0.85 0.71
C -0.34 1.24 0.94
C -0.42 2.73 1.20
H -2.42 -2.34 1.41
H -1.88 -1.41 -0.10
H -0.15 -2.88 1.95
H 1.30 -2.80 -0.15
H 1.62 -1.49 0.97
H -0.07 -0.52 -2.79
H -0.21 -2.25 -2.15
H 0.04 1.66 -1.76
H 1.64 2.27 -1.27
H 1.50 1.04 -2.54
H -0.67 0.67 1.81
H -0.95 0.94 0.10
H 0.23 3.01 2.02
H -0.13 3.30 0.32
H -1.44 3.00 1.46

Saddle point (Å), 32.1 kcal/mol above the start
C -1.30 -2.15 1.31
C -0.08 -2.62 1.06
C 1.03 -1.99 0.28
C 0.78 -0.79 -0.59
C -0.40 -0.61 -1.30
N 1.70 0.17 -0.49
C 1.73 1.25 -1.44
O 0.74 1.20 0.99
C -0.55 1.33 0.74
C -1.02 2.71 0.28
H -1.98 -2.72 1.93
H -1.66 -1.21 0.93
H 0.19 -3.58 1.51
H 1.47 -2.77 -0.36
H 1.83 -1.71 0.97
H -0.47 0.13 -2.08
H -1.15 -1.39 -1.30
H 0.75 1.64 -1.75
H 2.30 2.07 -1.01
H 2.25 0.89 -2.33
H -1.18 0.92 1.54
H -0.83 0.56 -0.14
H -0.91 3.42 1.09
H -0.44 3.06 -0.57
H -2.07 2.68 -0.01

Product (Å), -38.0 kcal/mol from the start
C -0.32 -1.92 1.51
C 0.53 -2.80 0.98
C 1.54 -2.50 -0.08
C 1.36 -1.16 -0.74
C 0.14 -0.98 -1.62
N 2.23 -0.26 -0.52
C 2.03 1.03 -1.16
O -1.14 1.48 0.50
C -1.95 2.15 1.10
C -2.39 3.51 0.67
H -1.00 -2.21 2.30
H -0.35 -0.88 1.19
H 0.52 -3.82 1.35
H 1.49 -3.29 -0.85
H 2.55 -2.54 0.34
H 0.45 -0.74 -2.64
H -0.46 -1.88 -1.64
H 1.13 1.52 -0.76
H 2.89 1.67 -0.96
H 1.91 0.94 -2.24
H -2.41 1.76 2.03
H -0.47 -0.16 -1.26
H -2.22 4.23 1.48
H -1.87 3.82 -0.23
H -3.47 3.50 0.48

Bond lengths, start to saddle to product (Å; atoms in order): N6–O8 1.42, 2.04, 3.93; C9–H22 1.09, 1.20, 3.62; C5–H22 3.18, 1.70, 1.09


OC1=NCOC=C1 → C=N/C(O)=C\C=O (ring opening)

Start (Å)
O 1.92 0.52 -1.24
C 0.79 0.13 -0.61
N -0.19 -0.34 -1.27
C -1.27 -0.80 -0.43
O -1.56 0.07 0.68
C -0.46 0.41 1.37
C 0.77 0.38 0.82
H 1.78 0.32 -2.18
H -1.03 -1.79 -0.02
H -2.19 -0.84 -1.00
H -0.67 0.77 2.36
H 1.65 0.69 1.35

Saddle point (Å), 19.6 kcal/mol above the start
O 1.95 0.36 -1.18
C 0.80 0.11 -0.55
N -0.28 -0.16 -1.31
C -1.17 -0.92 -0.73
O -1.67 0.07 1.00
C -0.57 0.47 1.42
C 0.71 0.30 0.82
H 1.78 0.24 -2.12
H -0.87 -1.70 -0.04
H -2.15 -0.98 -1.18
H -0.58 1.06 2.34
H 1.57 0.67 1.35

Product (Å), 15.8 kcal/mol from the start
O 1.90 0.23 -1.14
C 0.73 0.16 -0.49
N -0.34 -0.09 -1.34
C -1.16 -1.02 -1.03
O -1.64 0.11 1.38
C -0.53 0.54 1.64
C 0.67 0.45 0.83
H 1.72 0.13 -2.07
H -1.02 -1.67 -0.17
H -2.01 -1.19 -1.67
H -0.37 1.09 2.59
H 1.59 0.78 1.29

Bond lengths, start to saddle to product (Å; atoms in order): C4–O5 1.44, 2.05, 2.71